Isomers by computed energy, kcal/mol (electronic energies, gas phase; best shapes found; ±0.6 kcal/mol)

isomer,energy
C#CC1=C[C@H](Cl)[C@@H](S)O1,0.0
C#CC(=O)CC(Cl)C=S,2.2
OC(=C=CCl)/C=C/C=S,5.4
C#C/C(O)=C/C1(Cl)CS1,9.4
C#C/C(O)=C/C(Cl)C=S,9.9
C#CC(=O)[C@H]1[C@@H](S)[C@@H]1Cl,10.5

isomer,energy
O=C(Cc1ccccc1)SCF,0.0
O=CC(SCF)c1ccccc1,12.7
O=C(/C=C1/C=CC=CC1)SCF,25.4
O=C1CC2=C[C@H](C=CC2)[C@@H](F)S1,39.8
FCSC1=C[C@H]2C=CC=C[C@@H]2O1,50.9

isomer,energy
CB1OCCCO1,0.0
CCC1COBO1,10.0
CBOCC(C)=O,42.5
CBOCCC=O,48.1
CBO/C=C\CO,58.0
C=COCOBC,62.5
CBOCC1CO1,69.9

isomer,energy
C[C@H]1C(=S)C2=C1CP[C@H](C)C2,0.0
C=CC1=C(C=S)CC(C)PC1,0.9
CC[C@]12CP1[C@H](C)CC2=C=S,1.5
C/C=C1/CPC(C)CC1=C=S,5.5

isomer,energy
O=C(CS)SCO,0.0
OCOC(=S)CS,9.6
OCS/C(O)=C/S,14.5
OC1(CS)OCS1,16.6
OCSC1(O)CS1,17.0

isomer,energy
CC(=O)NCSC(=O)CCl,0.0
C/C(O)=N\CSC(=O)CCl,14.1
C=C(O)NCSC(=O)CCl,24.8